Calculated relative energies of isomers, kcal/mol (gas phase, no zero-point energy; best shapes found; machine-learned potential, ±0.6 kcal/mol)

isomer,energy
C=C(F)/C(=N\CS)NO,0.0
C=N/C(NO)=C(/F)CS,5.9
ON1CC(F)/C1=N\CS,8.6
C/C(F)=C(/NO)N1CS1,20.2
C=C(F)/C(NC[S-])=[NH+]/O,27.8

isomer,energy
C/C=C(/C#N)CC(C)[SiH3],0.0
C[C@H]1CC(=C=N)[C@@H](C)[SiH2]1,7.3
C=C[SiH2]C(C)C(=C)C=N,12.3
C[C@H]1C[C@]2(C=N2)[C@@H](C)[SiH2]1,23.4
C[C@H]1C[C@@]2(C=N2)[C@@H](C)[SiH2]1,23.4
C=C[SiH2]C(C)CC#CN,35.2
C[C@H]1[SiH2][C@@]2(C)C[C@@]12[C]N,48.9

isomer,energy
C=C(C)C(CC)[SiH2]O,0.0
C=C(C)CCCO[SiH3],19.7
CC1(C)OCCC1[SiH3],29.8
C[C@H]1COCC[C@H]1[SiH3],33.2
C=C(C)C([SiH3])CCO,42.5

isomer,energy
FC1(C(=S)Cl)CCOC1,0.0
C=C(F)CCOC(=S)Cl,3.3
C=CC(F)(CO)C(=S)Cl,11.7
C=COC/C(F)=C(\S)Cl,22.8